Computed activation energies (gas phase, electronic energies; relative to separate molecules; ±0.6 kcal/mol)

C=CCC[C:1](SC)=[O:2].[ClH:3] → C=CCC[C:1](SC)([OH:2])[Cl:3] (addition): broken Cl3–H4; formed C1–Cl3, O2–H4; activation energy 24 kcal/mol

C=CCC[C:1](=O)[S:2]C.[ClH:3] → C=CCC[C:1](=O)[Cl:3].C[SH:2] (exchange): broken C1–S2, Cl3–H4; formed C1–Cl3, S2–H4; activation energy 26 kcal/mol

CSC(=O)CC[CH:1]=[CH2:2].[ClH:3] → CSC(=O)CC[CH:1]([CH3:2])[Cl:3] (addition): broken Cl3–H4; formed C1–Cl3, C2–H4; activation energy 35 kcal/mol

CSC(=O)CC[CH:1]=[CH2:2].[ClH:3] → CSC(=O)CC[CH2:1][CH2:2][Cl:3] (addition): broken Cl3–H4; formed C1–H4, C2–Cl3; activation energy 43 kcal/mol